Computed barriers and reaction energies (gas phase, no zero-point energy; products apart; ±0.6 kcal/mol)

C[C@@:4]1(Cl)C(=[CH2:1])[C@@H](Cl)[C@:2]1(N)[OH:3] → C/[C:4](Cl)=C(\C(Cl)[C:2](N)=[O:3])[CH3:1] (rearrangement): broken C2–C4, O3–H5; formed C1–H5; activation energy 43 kcal/mol, reaction energy -25 kcal/mol

C[C@@]1(Cl)C(=[CH2:1])[C@@H:2](Cl)[C@:3]1(N)[OH:4] → CC(Cl)(/C([CH3:1])=[CH:2]\Cl)[C:3](N)=[O:4] (rearrangement): broken C2–C3, O4–H5; formed C1–H5; activation energy 48 kcal/mol, reaction energy -23 kcal/mol

C=C1[C@@H](Cl)[C@:1](N)([OH:2])[C@:3]1(C)Cl → C=C([C@@H](Cl)[C:1](N)=[O:2])[C@@H:3](C)Cl (rearrangement): broken C1–C3, O2–H4; formed C3–H4; activation energy 51 kcal/mol, reaction energy -24 kcal/mol

C=C1[C@@H](Cl)[C@:1]([NH2:2])([OH:3])[C@]1(C)Cl → C=C1[C@@H](Cl)[C:1](=[NH:2])[C@]1(C)Cl.[OH2:3] (loss of water): broken C1–O3, N2–H4; formed O3–H4; activation energy 62 kcal/mol, reaction energy 18 kcal/mol

---

CC1=N[C:1](C)([NH2:2])C[NH:3]1 → CC1=[N:3]C[C:1](C)=N1.[NH3:2] (loss of ammonia): broken C1–N2, N3–H4; formed N2–H4; activation energy 44 kcal/mol, reaction energy 11 kcal/mol

CC1=[N:1][C:2](C)([NH2:3])CN1 → CC(NC[C:2](C)=[NH:3])=[NH:1] (rearrangement): broken N1–C2, N3–H4; formed N1–H4; activation energy 58 kcal/mol, reaction energy 9 kcal/mol

CC1=N[C:1](C)([NH2:2])[CH2:3]N1 → Cc1n[c:1](C)[cH:3][nH]1.[NH3:2] (loss of ammonia): broken C1–N2, C3–H4; formed N2–H4; activation energy 67 kcal/mol, reaction energy -1 kcal/mol

CC1=N[C:1](N)([CH3:2])C[NH:3]1 → CC1=[N:3]C[C:1](N)=N1.[CH4:2] (loss of methane): broken C1–C2, N3–H4; formed C2–H4; activation energy 73 kcal/mol, reaction energy 7 kcal/mol